Computed reactions and their energies (gas phase, electronic energies)

O=C1NN2COC12
→ [O-]C1=COCN=[NH+]1: reaction energy 2 ± 2 kcal/mol  (ring opening)
→ OC1=NN2COC12: reaction energy 12 ± 1 kcal/mol  ([1,3] hydrogen shift)